Calculated reactions, lowest barriers found (gas phase, no zero-point energy; products apart)

reaction, barrier, reaction energy (kcal/mol)
NC(=S)C(=O)O >> N=C(S)C(=O)O  40.6 ± 0.4  8.5 ± 0.4
NC(=S)C(=O)O >> N=C1SC1(O)O  42.5 ± 0.4  39.8 ± 0.4
NC(=S)C(=O)O >> NC=S.O=C=O  68.9 ± 0.4  -8.8 ± 0.4
O=NC1=C2OC(=O)C1CS2 >> O=NC1=CCSC1=O.[C-]#[O+]  28.1 ± 2.1  -51.9 ± 2.1
O=NC1=C2OC(=O)C1CS2 >> O=C1OC(=S)C2=NOCC12  31.5 ± 2.3  -65.5 ± 2.1
O=NC1=C2OC(=O)C1CS2 >> O=C1O[C@@]23SC[C@@]12/C3=N\O  39.1 ± 2.1  9.8 ± 2.1